Calculated reactions, lowest barriers found (gas phase, electronic energies; products apart; ±3 kJ/mol)

reactant: OC(O)(F)c1cc[nH]c1
product: F.O=C(O)c1cc[nH]c1
barrier: 132 kJ/mol
reaction energy: -28 kJ/mol

reactant: OC(O)(F)c1cc[nH]c1
product: O.O=C(F)c1cc[nH]c1
barrier: 177 kJ/mol
reaction energy: -7 kJ/mol

reactant: OC(O)(F)c1cc[nH]c1
product: OC(O)(F)C1=CC=NC1
barrier: 209 kJ/mol
reaction energy: +63 kJ/mol

reactant: OC(O)(F)c1cc[nH]c1
product: OC(O)(F)C1=CCN=C1
barrier: 209 kJ/mol
reaction energy: +64 kJ/mol

reactant: CO[Si](C)(C)C(C)BS
product: COB(S)C(C)[SiH](C)C
barrier: 175 kJ/mol
reaction energy: -15 kJ/mol

reactant: CO[Si](C)(C)C(C)BS
product: CC1B(S)CO[Si]1(C)C.[H][H]
barrier: 198 kJ/mol
reaction energy: +66 kJ/mol

reactant: CO[Si](C)(C)C(C)BS
product: B=S.CC[Si](C)(C)OC
barrier: 224 kJ/mol
reaction energy: +74 kJ/mol

reactant: CO[Si](C)(C)C(C)BS
product: C/C=B/S.CO[SiH](C)C
barrier: 228 kJ/mol
reaction energy: +231 kJ/mol

reactant: CO[Si](C)(C)C(C)BS
product: C=CBS.CO[SiH](C)C
barrier: 322 kJ/mol
reaction energy: +143 kJ/mol